Calculated reaction energies (electronic energies, gas phase; products apart; machine-learned potential, ±0.6 kcal/mol)

reaction, reaction energy (kcal/mol)
C#C/C=C/SCC=C>>C#CC(C=S)CC=C  2.6
C#C/C=C/SCC=C>>C#CC1CC=CSC1  -20.8
C#C/C=C/SCC=C>>C#CCC=S.C=C=C  37.7
C#C/C=C/SCC=C>>C=C=C[C@@H]1S[C@@H]1C=C  -4.3